Lowest calculated barriers found (gas phase, no zero-point energy; reactants and products apart; ±0.8 kcal/mol)

reaction, barrier, reaction energy (kcal/mol)
CC(=S)C[C@H]1O[C@@](C)(F)O1>>CC(=O)F.CC(=S)CC=O,38,-4
C/N=C(/C)C1=COO1.O[C@@]1(S)C[C@H]1Cl>>CN[C@](C)(S[C@]1(O)C[C@H]1Cl)C1=COO1,22,-13